Isomers, calculated energies in eV (electronic energies, gas phase; best shapes found; ±0.03 eV)

isomer,energy
O=C(F)Cc1ccco1,0.00
O=C(F)/C=C1\C=CCO1,0.26
O=C(F)/C=C1/C=CCO1,0.39
O/C(F)=C\c1ccco1,0.67
C=C1C=CC(C(=O)F)O1,0.67
O=C/C=C\C=C/C(=O)F,0.74
O=C(F)C=C=C/C=C\O,1.51

isomer,energy
CS(=O)(=O)CC(=O)F,0.00
CS(=O)(=O)/C=C(\O)F,0.51
CS(=O)(O)=CC(=O)F,1.23
C=S(C)(=O)OC(=O)F,1.87
C=S(=O)(O)CC(=O)F,2.01

isomer,energy
CO[C@H]1NC(=O)S[C@@]1(C)F,0.00
COC(NC(=O)F)C(C)=S,0.45
CO[C@@H](N=C=O)[C@](C)(F)S,0.57
C[C@@]1(F)S[C@]2(O)CO[C@H]1N2,0.64

isomer,energy
CC(C)(C)C1(C)CCCO1,0.00
CC(CCC=O)C(C)(C)C,0.12
C=C(OCCC)C(C)(C)C,0.56
C=C(CCCO)C(C)(C)C,0.61

isomer,energy
O=C(F)CC(F)(F)F,0.00
O/C(F)=C\C(F)(F)F,0.87
O=C(F)C(F)(F)CF,0.93
O/C(F)=C/C(F)(F)F,1.00

isomer,energy
C[C@H]1C[C@H]2CC[C@@H]1N=N2,0.00
C/C=C/C1CCCN=N1,0.95
C/C=C/C=N\N=C/CC,0.96
CC=C=CCCCN=N,2.00